Loss of methanol, calculated barrier and reaction energy (electronic energies, gas phase; products apart; closed-shell steps only; from a machine-learned potential)

(barrier, reaction energy; kcal/mol)
C=NCC1(C(O)OC)CCC1 | C=NCC1(C=O)CCC1.CO | 48.7 ± 0.8 | 15.7 ± 0.8
COC1(Br)N=CCCC1=O | CO.O=C1CC=CN=C1Br | 58.3 ± 0.7 | 18.7 ± 0.7
COC(N)(OC)[SiH2]CO | CO.CO/C(N)=[SiH]\CO | 60.6 ± 0.6 | 40.2 ± 0.6
COC1(C)C[SiH2]S1 | CC1=C[SiH2]S1.CO | 64.7 ± 0.5 | 18.6 ± 0.5
COC1(SN)CCCO1 | CO.NSC1=CCCO1 | 67.3 ± 0.6 | 23.6 ± 0.6
COC(C)CC(C)=C=O | C=CCC(C)=C=O.CO | 69.1 ± 0.4 | 18.9 ± 0.4
CO[C@@]1(C)SCC[C@H]1O | C=C1SCCC1O.CO | 76.7 ± 0.6 | 19.8 ± 0.6
COCC(F)Cl | C=C(F)Cl.CO | 77.4 ± 0.4 | 18.2 ± 0.4
CON(C)C=O | CN=C=O.CO | 79.4 ± 2.0 | -27.7 ± 0.4
COC(=O)C(F)Cl | CO.O=C=C(F)Cl | 83.1 ± 0.5 | 58.1 ± 0.5
CC(=S)C(C)(O)CO | CC(=O)C(C)=S.CO | 103.2 ± 0.6 | 18.9 ± 0.6
CC(=O)/C(C)=C(\O)CO | CC(=O)C(C)=C=O.CO | 108.1 ± 0.4 | 23.9 ± 0.4